Easiest computed reactions found for CC(O)Cl, by partner (gas phase, electronic energies; relative to separate molecules; products apart, ions in contact; closed-shell steps only; from a machine-learned potential, ±0.5 kcal/mol)

| partner | products | barrier (kcal/mol) | reaction energy (kcal/mol) |
|---|---|---|---|
| methyl vinyl ether | CC=O.COC(C)Cl | 25.9 | -9.5 |
| pyrrole | C1=CN=CC1.CC=O.Cl | 26.9 | +28.1 |
| hydroxylamine | CC=O.[Cl-].[NH3+]O | 7.2 | -5.7 |
| hydrogen sulfide | CC=O.Cl.S | 22.8 | +11.4 |
| boron trifluoride | F.OC(Cl)CB(F)F | 61.2 | +31.8 |
| methylamine | CC=O.C[NH3+].[Cl-] | -0.7 | -10.7 |